Isomers by computed energy, kcal/mol (gas phase, electronic energies; best shapes found; from a machine-learned potential)

CCC(=N)CNC[SiH3] < C/C=C(/N)CNC[SiH3] < CC/C(N)=C\NC[SiH3]
0.0, 3.5 ± 0.6, 4.1 ± 0.6

---

CC(=O)CC(=C=O)c1ccc(C#N)cc1 < N#Cc1ccc(C(=C=O)CCC=O)cc1 < N#Cc1ccc(C(=C=O)CC2CO2)cc1
0.0, 5.7 ± 1.1, 28.3 ± 1.1

---

C/C=C1\CC(C)=C1C < C=C1CC(CC)=C1C < C=C=C(C)C(=C)CC < CC1=C(C)C2(CC2)C1 < CCC1=C(C)C(C)=C1
0.0, 2.3 ± 0.3, 8.7 ± 0.3, 11.6 ± 0.3, 35.2 ± 0.3

---

O=CC(=O)c1ccncc1 < O=C1C(=O)C2C=NCC=C12 < O=CC1=C2C=CN=CC2O1
0.0, 36.9 ± 0.7, 60.6 ± 0.7

---

O=C1CCCC1 < OC1=CCCC1 < CC/C=C/C=O < CCCC=C=O < O=CC1CCC1 < CCCC#CO
0.0, 11.5 ± 0.2, 17.8 ± 0.2, 21.7 ± 0.2, 26.8 ± 0.2, 51.2 ± 0.2

---

C=NCCCC(O)S < CN1CCCC(S)O1 < CN(O)CCCC=S
0.0, 19.2 ± 0.6, 33.4 ± 0.6